Isomers by computed energy, kcal/mol (electronic energies, gas phase; best shapes found; ±0.6 kcal/mol)

| isomer | energy |
|---|---|
| CC(N)(F)CC(=O)S | 0.0 |
| CC(N)(F)C(=O)CS | 11.0 |
| C[C@@](N)(F)[C@@]1(O)CS1 | 14.5 |
| CC(N)(F)/C(O)=C/S | 15.4 |
| N[C@@]1(F)C[C@]1(O)CS | 33.5 |